Easiest reactions found, calculated (electronic energies, gas phase; products apart; machine-learned potential)

product, barrier, reaction energy (kcal/mol)

**CCC=C=C(N)SBr**
Br.CCC#CC(N)=S	32.3 ± 0.6	+2.3 ± 0.6
CC/C=C(\Br)C(N)=S	36.4 ± 2.1	-30.3 ± 0.6
CC/C=C\C(=N)SBr	48.7 ± 0.6	-19.0 ± 0.6
CCC=C=C=N.SBr	51.8 ± 0.6	+30.6 ± 0.6
C#CC(N)SBr.C=C	64.5 ± 0.6	+35.3 ± 0.6

---

**CC1=CNN1C(=O)C=S**
C/C(C=N)=N\C(=O)C=S	32.7 ± 0.6	-36.6 ± 0.6
C=C1C2NN1C(=O)CS2	53.6 ± 0.6	-0.9 ± 0.6
C=C=CN/N=C(/O)C=S	54.6 ± 0.7	+6.9 ± 0.7
CC1=CNN1C(O)=C=S	62.2 ± 0.6	+29.0 ± 0.6

---

**C/C=C(/C(=O)SC)N1C=N1**
C/C=C(\N=C=N)C(=O)SC	16.4 ± 2.1	-57.0 ± 0.7
C=C/C(=N\C=N)C(=O)SC	18.9 ± 2.1	-45.1 ± 0.7